Loss of ethylene: 10 computed examples (gas phase, electronic energies; products apart; closed-shell steps only; from a machine-learned potential, ±0.7 kcal/mol)

(reaction energy; kcal/mol)
C=C=C(CC)SC(C)C → C=C.CC#CSC(C)C: 26
CCOCCOC/C(N)=N/N → C=C.N/N=C(\N)COCCO: 18
CCOB/C(=N\C)OC → C/N=C(\BO)OC.C=C: 13
C=C=C=C(BC)CC → C=C.C=CC#CBC: 14
CCC=C=C(F)/C(F)=C\F → C#CC(F)/C(F)=C\F.C=C: 31
CCC1(N(C)C)C=CSN1 → C=C.CN(C)C1=CCSN1: 23
CCOCC(C)(C)C[SiH3] → C=C.CC(C)(CO)C[SiH3]: 20
CCC(=C=NNO)C(C)C → C=C.CC(C)C#CNNO: 39
CCNC(=S)C(C)C#CS → C=C.CC(C#CS)C(N)=S: 24
C=C(C)/N=C(\C)OCC → C=C.C=C(C)/N=C(\C)O: 18